Computed reactions, easiest found (electronic energies, gas phase; relative to separate molecules; machine-learned potential, ±0.8 kcal/mol)

reaction, reaction energy, barrier (kcal/mol)
C#COC=C=O.CC(S)(Cl)C=N >> C#CO/C=C([O-])\[NH+]=C\C(C)(S)Cl  -9.6  -1.2
C#COC=C=O.CC(S)(Cl)C=N >> C#CO/C=C(/O)SC(C)(Cl)C=N  -24.1  28.1
C#COC=C=O.CC(S)(Cl)C=N >> C=C(OC=C=O)SC(C)(Cl)C=N  -48.8  33.5